Isomers by computed energy, kcal/mol (gas phase, no zero-point energy; best shapes found; ±0.4 kcal/mol)

| isomer | energy |
|---|---|
| C/C=C/C=N/C | 0.0 |
| CC=C=CNC | 21.1 |
| C=C/[C-]=C\[NH2+]C | 72.0 |